Ring closure (ring of 4), calculated reaction energy and barrier (gas phase, electronic energies; closed-shell steps only; machine-learned potential)

(reaction energy, barrier; kJ/mol)
C/[O+]=C\OC(C)=O | COC1OC(C)=[O+]1 | 74 ± 1 | 84 ± 1
C=C=C(C=C)OC=C | C=COC1=CCC1=C | -30 ± 1 | 146 ± 1
C=C(CC)/C(=C\F)OC | CCC1=C(OC)C(F)C1 | -1 ± 3 | 196 ± 3
CC(=O)C1=CCCOC1 | CC1=C2COCCC2O1 | 131 ± 2 | 231 ± 2
CC=C=C(N)N | CC1[C-]=C(N)[NH2+]1 | 240 ± 2 | 261 ± 2
BrC#CC1NO1 | BrC1=[C-]C2O[NH+]12 | 274 ± 2 | 276 ± 2